Hydrogen shift, calculated barrier (gas phase, electronic energies; closed-shell steps only; ±0.8 kcal/mol)

barrier in kcal/mol
COC1([SiH3])NC=CCN1 | COC1([SiH3])[N-]C=CC[NH2+]1 | 56.2
Nc1ccc(C(=O)C(=O)CF)cc1 | N=C1C=CC(C(=O)C(=O)CF)=CC1 | 81.8
CC(=O)NC(=O)C(=O)c1ccc(N)cc1 | CC(=O)NC(=O)C(=O)C1=CCC(=N)C=C1 | 80.3
NC(=O)C(=O)c1ccc(N)cc1 | N=C1C=CC(C(=O)C(N)=O)=CC1 | 80.3
CN1CCC(=O)C2=C(O)C21 | C[NH+]1CC=C([O-])C2=C(O)C21 | 58.5
O=C=CCc1ccncc1 | [O-]/C=C/Cc1cc#[n+]cc1 | 120.0